Isomers by computed energy, kJ/mol (electronic energies, gas phase; best shapes found; ±2 kJ/mol)

NCC1=NCC=C1 < NCC1=NC=CC1 < NCC1=CCC=N1
0, 8, 11

CC1=CNC(=O)C1=S < CC1=C(S)C(=O)N=C1 < CC1=CN=C(O)C1=S < CC(=C=S)CN=C=O
0, 40, 64, 87